Loss of hydrogen bromide, calculated (gas phase, electronic energies; products apart; closed-shell steps only; ±0.6 kcal/mol)

(barrier, reaction energy; kcal/mol)
- CC[C@@H](Br)[C@](N)(O)Br → Br.CCC(Br)C(N)=O: 7.2, -4.1
- C=C=C1PCCOC1(C)Br → Br.C#CC1=C(C)OCCP1: 30.0, +17.8
- BrC1COCN1 → Br.C1=COCN1: 31.4, +21.4
- O=CCC/N=C\Br → Br.[C-]#[N+]CCC=O: 35.8, +19.4
- CC(Br)O/C=C\F → Br.C=CO/C=C\F: 42.3, +23.8
- CC[C@@](S)(OC)[C@@H](Cl)Br → Br.CCC(Cl)C(=S)OC: 64.8, -0.6